Calculated barriers for different R in [R]COC(=N)CC(=O)O (loss of acetic acid) (gas phase, no zero-point energy; products apart; closed-shell steps only; lowest routes found; from a machine-learned potential, ±0.7 kcal/mol)

R = ethyl: CCCOC(=N)CC(=O)O → CC(=O)O.CCCOC#N

| R | barrier relative to R = H (kcal/mol) | reaction energy (kcal/mol) |
|---|---|---|
| silyl | +0.1 | +26.4 |
| ethyl | +0.4 | +24.5 |
| cyanomethyl | +1.0 | +28.0 |
| methylthio | -0.6 | +22.8 |
| H | 0.0 | +26.1 |
(R = H: 105.0 kcal/mol)